Isomers by computed energy, kcal/mol (electronic energies, gas phase; best shapes found; from a machine-learned potential, ±0.6 kcal/mol)

isomer,energy
BrCC1(Br)CC=CO1,0.0
BrC1(Br)CCC=CO1,2.0
BrC1(Br)CC=COC1,2.8
O=C(CBr)C/C=C\Br,3.3
BrC(Br)C1CC=CO1,5.9
O=C[C@@H]1C[C@]1(Br)CBr,11.7

---

isomer,energy
C#C/C(F)=N\COCN=C,0.0
FC1=N\CO/C=N/C\C=C\1,21.2
FC1=C=CCN2COCN12,24.8